Loss of ammonia, calculated (gas phase, no zero-point energy; closed-shell steps only; machine-learned potential, ±2 kJ/mol)

(barrier; kJ/mol)
- CNC(N)(CN)N(C)CN → C/N=C(\CN)N(C)CN.N: 243
- CCC(N)(N)Br → C/C=C(\N)Br.N: 364
- NCCCC=O → C=CCC=O.N: 284
- C=C(O)C(C)C(N)N → C=C(O)C(C)C=N.N: 208
- CC(C=O)CN → C=C(C)C=O.N: 239
- C/C=C1/C[C@H](N)C[C@H]1O → C/C=C1/C=CCC1O.N: 279
- NC(C=O)CC(F)F → N.O=C/C=C/C(F)F: 263
- CCC(C=O)CCN → C=CC(C=O)CC.N: 281
- C/N=C(/CO)C(C)(Cl)C(N)N → C/N=C(/CO)C(C)(Cl)C=N.N: 246
- C[C@@H]([C@H]1CO1)[C@H](C)N → C=C[C@@H](C)[C@H]1CO1.N: 304
- C[C@@H](CC=S)[C@H](C)N → C=CC(C)CC=S.N: 312
- CO[C@H]1[C@@H](C)CN[C@@H]1N → CO[C@@H]1C=NC[C@@H]1C.N: 249